Calculated start, saddle point and product (electronic energies, gas phase; ±2 kJ/mol)

C=C/C(C)=[O+]\[BH2-]C → CBO/C(C)=C\C ([1,5] hydrogen shift)

18
reactant, positions in Å
C -0.79 -0.10 0.71
C -1.63 0.45 1.81
O 0.12 0.63 0.28
C -1.12 -1.44 0.24
C -0.44 -2.17 -0.65
H -1.30 1.44 2.09
H -1.58 -0.22 2.68
H -2.67 0.48 1.49
H -2.01 -1.86 0.70
H -0.78 -3.16 -0.90
H 0.46 -1.80 -1.12
C 1.95 1.86 -1.01
B 1.21 0.45 -0.91
H 1.26 2.67 -1.27
H 2.71 1.83 -1.79
H 2.45 2.14 -0.08
H 0.55 0.14 -1.88
H 1.91 -0.47 -0.53

18
transition state, 45 kJ/mol above the reactant
C -0.75 -0.20 0.91
C -1.52 0.36 2.06
O 0.33 0.41 0.61
C -1.24 -1.24 0.11
C -0.42 -1.85 -0.81
H -1.31 1.42 2.17
H -1.21 -0.15 2.97
H -2.59 0.19 1.93
H -2.32 -1.36 0.06
H -0.86 -2.39 -1.64
H 0.60 -2.09 -0.57
C 1.75 1.61 -1.11
B 1.24 0.20 -0.60
H 0.93 2.30 -1.35
H 2.36 1.50 -2.00
H 2.37 2.11 -0.36
H 0.45 -0.42 -1.44
H 2.06 -0.64 -0.33

18
product, -183 kJ/mol relative to the reactant
C -0.93 -0.11 0.60
C -1.52 0.29 1.91
O -0.01 0.82 0.13
C -1.25 -1.19 -0.11
C -0.69 -1.57 -1.44
H -1.96 1.29 1.83
H -0.75 0.33 2.67
H -2.29 -0.41 2.22
H -2.00 -1.84 0.33
H -1.49 -1.84 -2.13
H -0.03 -2.43 -1.36
C 2.28 1.60 -0.55
B 1.31 0.53 0.05
H 1.77 2.49 -0.89
H 2.85 1.18 -1.37
H 3.02 1.89 0.21
H -0.13 -0.75 -1.88
H 1.69 -0.54 0.45

Bond lengths, start to saddle to product (Å; atoms in order): B13–H17 1.21, 1.31, 2.73; C5–H17 2.80, 1.78, 1.09